Calculated barriers (electronic energies, gas phase; relative to separate molecules; closed-shell steps only; machine-learned potential)

C=[C:1]=N/C(C)=C\[O:2][CH3:3]>>C=[C:1](/N=C(/C)C=[O:2])[CH3:3]
broken O2-C3; formed C1-C3
activation energy 55.9 ± 0.6 kcal/mol

CO/C=[C:3](\[N:2]=C=[CH2:1])[CH3:4]>>C([CH3:1])#[N:2].COC=[C:3]=[CH2:4]
broken N2-C3, C4-H5; formed C1-H5
activation energy 58.1 ± 0.7 kcal/mol

CO/[CH:2]=C(/C)N=C=[CH2:1]>>CO[CH:2]1[C-](C)[N+]#C[CH2:1]1
formed C1-C2
activation energy 61.9 ± 0.6 kcal/mol

C=[C:1]=N/C(C)=[CH:2]\O[CH3:3]>>C=[C:1]1N=C(C)[CH2:2]O[CH2:3]1
broken C3-H4; formed C1-C3, C2-H4
activation energy 85.1 ± 0.6 kcal/mol

CO/[CH:2]=C(/C)N=C=[CH2:1]>>CO[CH2:2]/C(C)=N\C#[CH:1]
broken C1-H3; formed C2-H3
activation energy 91.8 ± 0.6 kcal/mol


C[C:1]1(C(=O)O)C=C[CH2:2]1>>C/[C:1](=C/C=[CH2:2])C(=O)O
broken C1-C2
activation energy 33.0 ± 0.5 kcal/mol

C[C:1]1([C:2](=O)[OH:3])C=[CH:4]C1>>C[C:1]1=C[CH2:4]C1.O=[C:2]=[O:3]
broken C1-C2, O3-H5; formed C4-H5
activation energy 46.6 ± 0.3 kcal/mol

CC1([C:1](O)=[O:2])[CH:3]=C[CH2:4]1>>C[C@]12[C:1](O)([OH:2])[C@H:3]1C=[CH:4]2
broken C4-H5; formed C1-C3, O2-H5
activation energy 69.9 ± 0.3 kcal/mol

CC1(C(=O)[OH:1])C[CH:3]=[CH:2]1>>C[C@]12C[C@H:3]([O:1]C1=O)[CH2:2]2
broken O1-H4; formed O1-C3, C2-H4
activation energy 70.7 ± 0.4 kcal/mol

C[C:1]1([C:2](=O)[OH:3])C=CC1>>C[CH:1]1C=CC1.O=[C:2]=[O:3]
broken C1-C2, O3-H4; formed C1-H4
activation energy 73.9 ± 0.3 kcal/mol

CC1([C:1](O)=[O:2])[CH:3]=C[CH2:4]1>>C[C@]12[C@H:1](O)[O:2][C@H:3]1C=[CH:4]2
broken C4-H5; formed C1-H5, O2-C3
activation energy 91.3 ± 0.3 kcal/mol


CC(/N=[CH:3]\Br)=[CH2:2].NC(N)(P)[SH:1]>>CC(=N[CH:3](Br)[S:1]C(N)(N)P)[CH3:2]
broken S1-H4; formed S1-C3, H4-C2
activation energy 25.8 ± 0.8 kcal/mol

C=C(C)/N=[CH:2]\[Br:3].NC(P)(S)[NH2:1]>>C=C(C)/N=[CH:2]\[NH:1]C(N)(P)S.[BrH:3]
broken N1-H4, C2-Br3; formed N1-C2, H4-Br3
activation energy 27.3 ± 0.9 kcal/mol

C=C(C)/[N:2]=[CH:3]\Br.NC(N)(P)[SH:1]>>C=C(C)[NH:2][CH:3](Br)[S:1]C(N)(N)P
broken S1-H4; formed S1-C3, H4-N2
activation energy 31.0 ± 0.8 kcal/mol

CC(/N=[CH:3]\Br)=[CH2:2].NC(N)(P)[SH:1]>>C/C(=N/[CH2:3]Br)[CH2:2][S:1]C(N)(N)P
broken S1-H4; formed S1-C2, H4-C3
activation energy 39.0 ± 0.8 kcal/mol

C[C:3](/N=C\Br)=[CH2:2].NC(P)(S)[NH2:1]>>C[C:3](/N=C\Br)([NH:1]C(N)(P)S)[CH3:2]
broken N1-H4; formed N1-C3, H4-C2
activation energy 61.0 ± 0.8 kcal/mol


N/C(=[C:3](/N)F)[SH:4].NC(Br)[C:2]#[N:1]>>NC([C@@:3](N)(F)[C:2]([C@@H](N)Br)=[NH:1])=[S:4]
broken S4-H5; formed N1-H5, C2-C3
activation energy 18.1 ± 0.8 kcal/mol

N/C(=[C:3](/N)F)[SH:4].NC(Br)[C:2]#[N:1]>>NC([C@:3](N)(F)/[N:1]=[CH:2]/[C@@H](N)Br)=[S:4]
broken S4-H5; formed N1-C3, C2-H5
activation energy 24.5 ± 0.8 kcal/mol

N/[C:3](F)=C(\S)[NH2:4].NC(Br)[C:2]#[N:1]>>N[C@@H](Br)[C:2](=[NH:1])[C@:3](N)(F)C(S)=[NH:4]
broken N4-H5; formed N1-H5, C2-C3
activation energy 27.1 ± 0.8 kcal/mol


NCCC[C:3]#C[CH2:2][CH3:1]>>NCCC[C:3](=C=[CH2:2])[CH3:1]
broken C1-C2; formed C1-C3
activation energy 84.1 ± 2.1 kcal/mol


C/C(=C(\C)[CH:2]1C[NH:3]1)[CH2:1]N>>CC(/C(C)=[CH:2]/C[NH2:3])=[CH:1]\N
broken C1-H4, C2-N3; formed N3-H4
activation energy 63.2 ± 0.7 kcal/mol

C/C(=C(\C)[CH:2]1C[NH:3]1)[CH2:1]N>>CC(/C(C)=[CH:2]\C[NH2:3])=[CH:1]/N
broken C1-H4, C2-N3; formed N3-H4
activation energy 63.3 ± 2.1 kcal/mol

C/C(=[C:1](\C)CN)[CH:2]1[CH2:3][NH:4]1>>C/C([CH:1](C)CN)=[CH:2]/[N:4]=[CH2:3]
broken C2-C3, N4-H5; formed C1-H5
activation energy 66.2 ± 0.6 kcal/mol

C/C(CN)=C(\C)[CH:1]1[CH2:2][NH:3]1>>C/C(CN)=C(C)/[CH:1]=[N:3]/[CH3:2]
broken C1-C2, N3-H4; formed C2-H4
activation energy 70.0 ± 0.6 kcal/mol

C/C(CN)=[C:1](\C)[CH:2]1C[NH:3]1>>C/C(CN)=[CH:1]\C.C1[CH:2]=[N:3]1
broken C1-C2, N3-H4; formed C1-H4
activation energy 104.8 ± 0.6 kcal/mol


CCON[C@:1]12C[C@H:2]1[NH:3]2>>CCON[C:1]C[CH:2]=[NH:3]
broken C1-C2, C1-N3
activation energy 25.8 ± 0.6 kcal/mol

CCON[C@:1]12[CH2:2][C@H:3]1[NH:4]2>>CCON[C:1]([CH:3]=[CH2:2])=[NH:4]
broken C1-C2, C3-N4
activation energy 27.6 ± 0.6 kcal/mol

CC[O:1][NH:2][C@:3]12C[C@H:4]1N2>>C1[C:3](=[NH:2])[NH+]=[CH:4]1.CC[O-:1]
broken O1-N2, C3-C4
activation energy 34.0 ± 2.1 kcal/mol

CCO[NH:1][C@:2]12C[C@H]1[NH:3]2>>CCO/[N:1]=[C:2]1\CC1[NH2:3]
broken N1-H4, C2-N3; formed N3-H4
activation energy 60.4 ± 0.6 kcal/mol

CCON[C@@]12[C@@H]([CH2:1]1)[NH:2]2>>CCON[C@@]12[C@@H]([CH-:1]1)[NH2+:2]2
broken C1-H3; formed N2-H3
activation energy 72.2 ± 0.7 kcal/mol

CCO[NH:1][C@@:2]12N[C@@H:4]1[CH2:3]2>>CCO/[N:1]=[CH:2]/N[CH:4]=[CH2:3]
broken N1-H5, C2-C3, C2-C4; formed C2-H5
activation energy 85.6 ± 0.6 kcal/mol


C/[C:1](O)=[N:2]\CN.N[C@@H]1C[C@H:4]1C#[N:3]>>C[C@@:1](O)([NH:2]CN)[N:3]=C=[C:4]1C[C@H]1N
broken C4-H5; formed C1-N3, N2-H5
activation energy 44.7 ± 0.8 kcal/mol